Loss of carbon monoxide, calculated reaction energy and barrier (electronic energies, gas phase; products apart; closed-shell steps only; machine-learned potential, ±0.6 kcal/mol)

(reaction energy, barrier; kcal/mol)
CC(=S)C(F)C=O → C/C(S)=C\F.[C-]#[O+]: 2, 32
CC(=S)C1(N)COC1=O → CC(=S)C(=N)CO.[C-]#[O+]: 8, 51
O=C1C=CCC(Br)C1=O → O=C1C=CCC1Br.[C-]#[O+]: 0, 60
NCCC(O)=C=O → NCCC=O.[C-]#[O+]: -16, 65
C=C(PC(C)C)C(=O)Cl → C=C(Cl)PC(C)C.[C-]#[O+]: 11, 67
CC1CN1C(=O)Cl → C=NC(C)Cl.[C-]#[O+]: 2, 71